Calculated barriers for different R in [R]CN=C=S with pyrrole (addition) (gas phase, no zero-point energy; relative to separate molecules; lowest routes found; ±3 kJ/mol)

R = chloro: S=C=NCCl.c1cc[nH]c1 → S=C(NCCl)n1cccc1

| R | barrier (kJ/mol) | reaction energy (kJ/mol) |
|---|---|---|
| chloro | 166 | -71 |
| methylthio | 175 | -68 |
| fluoromethyl | 178 | -71 |
| H | 178 | -64 |
| tert-butyl | 184 | -58 |
| propargyl | 199 | -69 |